Easiest reactions found, calculated (gas phase, electronic energies; relative to the pair in contact; products in contact; closed-shell steps only; from a machine-learned potential, ±3 kJ/mol)

reaction, barrier, reaction energy (kJ/mol)
FC(F)C1=CCC1.O=N[O-]>>[O-]N(O)C1CCC1=C(F)F  201  130
FC(F)C1=CCC1.O=N[O-]>>O=NC1CC=C1C(F)F.[OH-]  204  112
FC(F)C1=CCC1.O=N[O-]>>[CH-]=C(CCON=O)C(F)F  334  133
FC(F)(F)C1=CCC1.O=N[O-]>>C=C/C=C/C(F)(F)F.O=N[O-]  285  -44
FC(F)(F)C1=CCC1.O=N[O-]>>[CH-]=C(CCON=O)C(F)(F)F  322  127
C1=CCC1.O=N[O-]>>[CH-]=CCCON=O  220  166
C1=CCC1.O=N[O-]>>C=CC=C.O=N[O-]  331  -46